Calculated barriers (gas phase, no zero-point energy; relative to separate molecules; closed-shell steps only)

**C#CC=N.S**

| product | barrier (kcal/mol) | kind |
|---|---|---|
| NC=C=CS | 26.0 ± 0.4 | addition |
| C#CC(N)S | 26.1 ± 0.4 | addition |
| C=C(S)C=N | 47.0 ± 2.0 | addition |
| N=C/C=C/S | 48.9 ± 0.4 | addition |

---

**CCC[SiH2][C@@H]1C[C@H]1N**

| product | barrier (kcal/mol) | kind |
|---|---|---|
| CCC[SiH2]C(C)C=N | 64.8 ± 0.6 |  |
| C=C(N)C[SiH2]CCC | 68.4 ± 2.1 |  |